Isomers, calculated energies in kcal/mol (electronic energies, gas phase; best shapes found)

C=C/C(C)=C/C(=O)O  0.0
C=C/C(C)=C\C(=O)O  0.2 ± 0.3
C=CC(=C)CC(=O)O  3.6 ± 0.3
CC1C/C1=C/C(=O)O  19.3 ± 0.3
C=CC(=C)C=C(O)O  24.8 ± 0.3

---

CC1CCNCC1  0.0
C=NCCC(C)C  16.5 ± 0.5
CC1[CH-]C[NH2+]CC1  69.7 ± 0.5

---

C=C/C=C(\F)CCO  0.0
C=C/C=C(/F)CCO  0.9 ± 0.6
C=CCC1(F)CCO1  2.5 ± 0.6
C=CC/C(F)=C/CO  5.0 ± 0.6
C=CCC1(F)[CH-]C[OH+]1  89.5 ± 0.6

---

C/C(C=C=O)=C(\C)[SiH]1CC1  0.0
C=C1OC1(C)C(=C)[SiH]1CC1  27.6 ± 0.7
C#CO/C(C)=C(/C)[SiH]1CC1  41.2 ± 0.7

---

N=NN1C(=N)CCP1F  0.0
N=NP1CC/C(=N/F)N1  48.5 ± 0.6
N/C(CCP1=NN=1)=N\F  59.6 ± 0.6
N=C1CCP2NN2N1F  89.7 ± 0.6

---

C=CCC(=O)OC(=O)CC(C)=O  0.0
C=CCC(=O)OC(=O)/C=C(\C)O  4.4 ± 0.5
CC(=O)/C=C1\OCCCC(=O)O1  7.2 ± 0.5
C=CCC(=O)OC(=O)CC(=C)O  10.4 ± 0.5

---

C=C(C)CC(=O)OC(C)=O  0.0
CC1=CC(=O)OC(C)OC1  9.2 ± 0.4
C=C1COC(C)OC(=O)C1  12.3 ± 0.4
C=C1OCC(C)CC(=O)O1  14.7 ± 0.4
C=C(C)/C=C(/O)OC(C)=O  15.0 ± 0.4
C=C(C)CC(=O)OC(=C)O  17.8 ± 0.4

---

CC(C)=NC(C)C  0.0
C=C(C)NC(C)C  3.3 ± 0.5
CC(C)N1CC1C  17.5 ± 0.5

---

O=NP1C=C(F)CC1  0.0
ON1C2C(F)=CCP21  4.4 ± 2.1
O=NC1(F)C=PCC1  4.7 ± 2.1
O=NC1CC(F)=CP1  7.7 ± 2.1
C/C=C(F)\C=P\N=O  18.9 ± 2.1

---

C[Si](C)(O)CC/C=C\Cl  0.0
C[Si]1(C)C[C@@H](O)[C@H](Cl)C1  14.9 ± 0.6
C[Si]1(C)COC(CCl)C1  30.2 ± 0.6
C[Si](C)(CO)C/C=C\Cl  38.0 ± 0.6